Computed reactions, easiest found (gas phase, electronic energies; relative to separate molecules; machine-learned potential)

Cl.N#Cc1ccccn1
- N#CC1=CC=CC(Cl)N1: activation energy 17.7 ± 0.7 kcal/mol, energy change 6.9 ± 0.6 kcal/mol
- N=C(Cl)c1ccccn1: activation energy 36.2 ± 0.6 kcal/mol, energy change -6.2 ± 0.6 kcal/mol
- N#CC1=NCC=CC1Cl: activation energy 51.5 ± 0.7 kcal/mol, energy change 18.3 ± 0.6 kcal/mol
- N#C[C@H]1C=C[C@H](Cl)C=N1: activation energy 52.3 ± 0.7 kcal/mol, energy change 20.1 ± 0.6 kcal/mol
- N#CC1=CC(Cl)CC=N1: activation energy 53.9 ± 0.7 kcal/mol, energy change 14.3 ± 0.6 kcal/mol
- N#CC1(Cl)CC=CC=N1: activation energy 57.5 ± 0.7 kcal/mol, energy change 19.9 ± 0.6 kcal/mol
- N#CC1=CCC(Cl)C=N1: activation energy 60.3 ± 0.7 kcal/mol, energy change 15.5 ± 0.6 kcal/mol


C#CCc1ccccn1.Cl
- C#CCC1=CC=CC(Cl)N1: activation energy 11.5 ± 0.7 kcal/mol, energy change 7.0 ± 0.7 kcal/mol
- C=C(Cl)Cc1ccccn1: activation energy 39.8 ± 0.7 kcal/mol, energy change -30.9 ± 0.7 kcal/mol
- C#CCC1=NCC=CC1Cl: activation energy 47.7 ± 0.8 kcal/mol, energy change 15.3 ± 0.7 kcal/mol
- C#CCC1(Cl)CC=CC=N1: activation energy 50.3 ± 0.8 kcal/mol, energy change 14.1 ± 0.7 kcal/mol
- C#CCC1=CCC(Cl)C=N1: activation energy 57.8 ± 0.8 kcal/mol, energy change 15.6 ± 0.7 kcal/mol


Cl.c1ccncc1
- ClC1C=CC=CN1: activation energy 11.0 ± 0.5 kcal/mol, energy change 6.6 ± 0.5 kcal/mol
- ClC1C=CN=CC1: activation energy 50.3 ± 0.5 kcal/mol, energy change 14.3 ± 0.5 kcal/mol
- ClC1CC=CC=N1: activation energy 51.2 ± 0.6 kcal/mol, energy change 14.2 ± 0.5 kcal/mol
- ClC1C=CC=NC1: activation energy 55.3 ± 0.6 kcal/mol, energy change 15.0 ± 0.5 kcal/mol
- ClC1C=NC=CC1: activation energy 58.1 ± 0.6 kcal/mol, energy change 15.9 ± 0.5 kcal/mol


Cl.Nc1ccc(-c2ccccn2)cc1
- NC1=CC=C(c2ccccn2)C(Cl)C1: activation energy 33.0 ± 1.0 kcal/mol, energy change 10.4 ± 1.0 kcal/mol
- Nc1ccc(C2(Cl)CC=CC=N2)cc1: activation energy 44.8 ± 1.1 kcal/mol, energy change 18.5 ± 1.0 kcal/mol
- NC1=CCC(Cl)(c2ccccn2)C=C1: activation energy 48.7 ± 1.0 kcal/mol, energy change 19.3 ± 1.0 kcal/mol
- NC1=CC/C(=C2/N=CC=CC2Cl)C=C1: activation energy 48.8 ± 1.1 kcal/mol, energy change 40.9 ± 1.0 kcal/mol


CCc1ccccn1.Cl
- CCC1=NC(Cl)C=CC1: activation energy 41.9 ± 0.7 kcal/mol, energy change 14.4 ± 0.6 kcal/mol
- CCC1(Cl)CC=CC=N1: activation energy 46.4 ± 0.7 kcal/mol, energy change 14.1 ± 0.6 kcal/mol
- CCC1=CC(Cl)CC=N1: activation energy 46.8 ± 0.7 kcal/mol, energy change 13.6 ± 0.6 kcal/mol
- CCC1=NCC=CC1Cl: activation energy 47.9 ± 0.7 kcal/mol, energy change 15.8 ± 0.7 kcal/mol
- CCC1=NCC(Cl)C=C1: activation energy 54.3 ± 0.7 kcal/mol, energy change 13.8 ± 0.6 kcal/mol
- CCC1=CCC(Cl)C=N1: activation energy 57.6 ± 0.7 kcal/mol, energy change 15.5 ± 0.6 kcal/mol


C[Si](C)(C)c1ccccn1.Cl
- C[Si](C)(C)[C@H]1N=CC=C[C@@H]1Cl: activation energy 44.8 ± 0.9 kcal/mol, energy change 13.6 ± 0.8 kcal/mol


COCc1ccccn1.Cl
- COCC1=CC=CC(Cl)N1: activation energy 11.8 ± 0.7 kcal/mol, energy change 4.3 ± 0.7 kcal/mol
- COCC1(Cl)CC=CC=N1: activation energy 51.3 ± 0.7 kcal/mol, energy change 13.9 ± 0.7 kcal/mol
- COC[C@H]1C=C[C@H](Cl)C=N1: activation energy 52.0 ± 0.7 kcal/mol, energy change 17.5 ± 0.7 kcal/mol
- COC[C@H]1N=CC=C[C@@H]1Cl: activation energy 57.1 ± 0.8 kcal/mol, energy change 16.3 ± 0.7 kcal/mol
- COCC1=CC=CCN1Cl: activation energy 66.2 ± 2.2 kcal/mol, energy change 43.3 ± 0.7 kcal/mol


CC(=O)Nc1ccccn1.Cl
- CC(=O)NC1(Cl)C=CCC=N1: activation energy 35.9 ± 0.8 kcal/mol, energy change 21.3 ± 0.8 kcal/mol
- CC(=O)NC1=NCC=CC1Cl: activation energy 48.2 ± 0.8 kcal/mol, energy change 16.4 ± 0.8 kcal/mol
- CC(=O)NC1=CCC(Cl)C=N1: activation energy 59.4 ± 0.9 kcal/mol, energy change 17.9 ± 0.8 kcal/mol
- CC(=O)N[C@H]1N=CC=C[C@@H]1Cl: activation energy 62.1 ± 0.8 kcal/mol, energy change 22.4 ± 0.8 kcal/mol